Easiest reactions found, calculated (gas phase, electronic energies; products apart; machine-learned potential)

Start: C=CC(C)(O)C(F)=C=O
1. C[C@]1(O)[C@@H]2C[C@@]1(F)C2=O; barrier 33 ± 1 kcal/mol, energy change 2 ± 1 kcal/mol
2. C=C/C(C)=C(/F)C(=O)O; barrier 36 ± 1 kcal/mol, energy change -38 ± 1 kcal/mol
3. C=C[C@]1(C)OC(=O)[C@H]1F; barrier 53 ± 1 kcal/mol, energy change -28 ± 1 kcal/mol
4. C=CC(C)=O.OC#CF; barrier 60 ± 1 kcal/mol, energy change 47 ± 1 kcal/mol
5. C=CC(C)=O.O=C=CF; barrier 63 ± 1 kcal/mol, energy change 12 ± 1 kcal/mol
6. C=CC(=C)C(F)=C=O.O; barrier 65 ± 1 kcal/mol, energy change 10 ± 1 kcal/mol
7. C=CC1(C)OC(O)=C1F; barrier 66 ± 1 kcal/mol, energy change 9 ± 1 kcal/mol
8. C.C=CC(=O)C(F)=C=O; barrier 87 ± 1 kcal/mol, energy change 3 ± 1 kcal/mol

Start: C=C(P)CO
1. OCC1CP1; barrier 54 ± 2 kcal/mol, energy change -4 ± 1 kcal/mol
2. CC(=P)CO; barrier 67 ± 1 kcal/mol, energy change -2 ± 1 kcal/mol
3. CC1(P)CO1; barrier 70 ± 1 kcal/mol, energy change 10 ± 1 kcal/mol
4. C/C(P)=C/O; barrier 71 ± 1 kcal/mol, energy change -8 ± 1 kcal/mol
5. C=C=C.OP; barrier 72 ± 1 kcal/mol, energy change 22 ± 1 kcal/mol
6. OC1(P)CC1; barrier 83 ± 2 kcal/mol, energy change 6 ± 1 kcal/mol
7. C=C1COP1.[H][H]; barrier 84 ± 1 kcal/mol, energy change 28 ± 1 kcal/mol
8. C=C(P)C=O.[H][H]; barrier 93 ± 1 kcal/mol, energy change 22 ± 1 kcal/mol

Start: OP1CC2OC=C2S1
1. O=CC1=CCP(O)S1; barrier 20 ± 1 kcal/mol, energy change -37 ± 1 kcal/mol
2. OP1C[C@H]2O[C@@H]1C2=S; barrier 28 ± 1 kcal/mol, energy change 10 ± 1 kcal/mol
3. O=PCC1OCC1=S; barrier 30 ± 1 kcal/mol, energy change 14 ± 1 kcal/mol

Start: C/N=C(\C)C(C)(O)Cl
1. CNC(C)(Cl)C(C)=O; barrier 15 ± 1 kcal/mol, energy change -4 ± 1 kcal/mol
2. C/N=C(\C)C(C)=O.Cl; barrier 34 ± 1 kcal/mol, energy change 11 ± 1 kcal/mol
3. C=C(O)/C(C)=N/C.Cl; barrier 43 ± 1 kcal/mol, energy change 17 ± 1 kcal/mol
4. C/N=C(\C)C(O)CCl; barrier 73 ± 1 kcal/mol, energy change 7 ± 1 kcal/mol
5. C=C(Cl)/C(C)=N/C.O; barrier 80 ± 1 kcal/mol, energy change 24 ± 1 kcal/mol
6. C/C=N\C.CC(=O)Cl; barrier 93 ± 1 kcal/mol, energy change 16 ± 1 kcal/mol